Substituent effects on [R]CN[O-] ([1,2] hydrogen shift), computed (gas phase, no zero-point energy; lowest routes found)

R = formyl: O=CCN[O-] → O=CC[N-]O

| R | barrier (kcal/mol) | reaction energy (kcal/mol) |
|---|---|---|
| methoxy | 31.1 ± 0.3 | +2.5 ± 0.3 |
| trimethylsilyl | 31.7 ± 0.5 | +8.1 ± 0.5 |
| chloromethyl | 32.0 ± 0.3 | +7.7 ± 0.3 |
| 2-oxopropyl | 32.1 ± 0.5 | +9.3 ± 0.5 |
| 2-furyl | 32.6 ± 0.6 | +9.4 ± 0.6 |
| 4-pyridyl | 32.7 ± 0.6 | +9.4 ± 0.6 |
| 4-(trifluoromethyl)phenyl | 32.7 ± 0.9 | +9.5 ± 0.9 |
| tert-butyl | 32.7 ± 0.5 | +10.6 ± 0.5 |
| fluoromethyl | 32.7 ± 0.3 | +10.2 ± 0.3 |
| 4-chlorophenyl | 32.8 ± 0.7 | +10.2 ± 0.7 |
| 4-cyanophenyl | 32.8 ± 0.8 | +8.6 ± 0.8 |
| dihydroxyboryl | 32.8 ± 0.4 | +7.2 ± 0.4 |
| 4-methylphenyl | 32.8 ± 0.7 | +10.5 ± 0.7 |
| 4-methoxyphenyl | 32.9 ± 0.8 | +10.6 ± 0.8 |
| cyclopropyl | 33.0 ± 0.4 | +10.7 ± 0.4 |
| isopropyl | 33.2 ± 0.4 | +11.5 ± 0.4 |
| methoxymethyl | 33.2 ± 0.4 | +11.7 ± 0.4 |
| methyl | 33.4 ± 0.3 | +11.4 ± 0.3 |
| cyclobutyl | 33.4 ± 0.5 | +11.0 ± 0.5 |
| H | 33.7 ± 0.2 | +12.4 ± 0.2 |
| acetyl | 33.8 ± 0.5 | +11.7 ± 0.4 |
| dimethylphosphino | 33.8 ± 0.4 | +9.4 ± 0.5 |
| difluoromethyl | 33.9 ± 0.4 | +10.4 ± 0.4 |
| vinyl | 34.0 ± 0.4 | +8.6 ± 0.4 |
| ethynyl | 34.0 ± 0.3 | +9.2 ± 0.3 |
| propargyl | 34.1 ± 0.4 | +10.7 ± 0.4 |
| propynyl | 34.1 ± 0.4 | +11.9 ± 0.4 |
| cyanomethyl | 34.6 ± 0.4 | +9.3 ± 0.4 |
| methoxycarbonyl | 34.8 ± 0.5 | +10.7 ± 0.5 |
| carboxymethyl | 34.8 ± 0.5 | +11.8 ± 0.5 |
| dimethylamino | 34.8 ± 0.4 | +5.3 ± 0.4 |
| ethyl | 35.0 ± 0.3 | +12.2 ± 0.4 |
| 4-aminophenyl | 35.0 ± 0.7 | +10.7 ± 0.7 |
| phenyl | 35.0 ± 0.6 | +10.3 ± 0.7 |
| isopropenyl | 35.0 ± 0.5 | +11.1 ± 0.4 |
| 4-fluorophenyl | 35.3 ± 0.7 | +10.7 ± 0.7 |
| allyl | 36.0 ± 0.4 | +12.1 ± 0.4 |
| hydroxy | 36.9 ± 0.3 | +12.8 ± 0.3 |
| formyl | 37.7 ± 0.4 | +9.4 ± 0.3 |
| 2-thienyl | 37.7 ± 0.6 | +14.6 ± 0.6 |
| benzyl | 37.9 ± 0.7 | +14.0 ± 0.7 |
| acetamido | 43.0 ± 0.5 | +13.2 ± 0.5 |
| hydroxymethyl | 44.4 ± 0.4 | +14.9 ± 0.4 |